[R]C(N)CCOC (loss of ammonia): calculated barriers for 5 substituents R (gas phase, no zero-point energy; closed-shell steps only; lowest routes found; machine-learned potential, ±0.6 kcal/mol)

R = carboxymethyl: COCCC(N)CC(=O)O → COC/C=C/CC(=O)O.N

barrier, kcal/mol
COCCCN → C=CCOC.N: 70.0
COCCC(N)CC(=O)O → COC/C=C/CC(=O)O.N: 70.2
COCCC(C)N → C/C=C/COC.N: 70.4
COCCC(N)P(C)C → COC/C=C/P(C)C.N: 72.5
COCCC(N)OC(F)(F)F → COC/C=C/OC(F)(F)F.N: 82.7